Isomers, calculated energies in eV (gas phase, electronic energies; best shapes found; machine-learned potential, ±0.03 eV)

C/N=N/N[SiH2]C(Cl)CC#N < CN1NN1[SiH](Cl)CCC#N < C/N=[NH+]\[N-][SiH2]C(Cl)CC#N < C[N+](=N)[N-][SiH2]C(Cl)CC#N < CN1NN1[SiH2]C(Cl)CC#N < CN1[N-][NH+]1[SiH2]C(Cl)CC#N
0.00, 0.25, 0.84, 0.86, 2.07, 3.41

---

N[C@@H]1CCCC(=O)[C@@H]1Cl < N[C@@H]1CCC[C@@H](Cl)C1=O < N[C@@H]1CCC[C@@H]2O[C@]12Cl < N=CCCC[C@@H]1O[C@H]1Cl
0.00, 0.01, 0.88, 1.80

---

C=C1CC(Cl)=C1/C=N/C#N < C=C(C)C(Cl)=C=C=NC#N < C=C1CC1(Cl)C#CNC#N < C[C@@]12C[C@@]1(Cl)C2=C=NC#N
0.00, 0.68, 1.92, 1.99

---

CC1CCCC=C1C(=O)S < CC1CCCC=C1C(O)=S < C[C@@H]1CCCC[C@]12SC2=O < C[C@@H]1CCCC[C@@]12SC2=O < C/C=C/CCC=C=C(O)S
0.00, 0.07, 0.28, 0.30, 2.45